[1,5] shift of a group, calculated (gas phase, no zero-point energy; closed-shell steps only)

reaction energy, barrier in kcal/mol
NC/C(N=S)=C1\CO1>>C=C1OSN=C1CN  -48.7 ± 2.1  14.1 ± 2.1
CC1=CC/1=N\C(=O)Cl>>CC1=C(N=C=O)C1Cl  -4.3 ± 0.6  18.1 ± 0.6
O=c1nc(F)on1Cl>>O=C(F)/N=C1/ON1Cl  23.1 ± 0.6  29.4 ± 0.6
FC#COC1=CC1F>>F/C=C1/C=C(F)[C]O1  -54.2 ± 0.6  36.2 ± 0.6
CSC1=NC=CC1C>>CSC1=CC(C)C=N1  5.6 ± 0.6  52.2 ± 0.6
C=N/C(=C\NC)CC>>CC/N=C(\C=N)CC  -10.5 ± 0.6  66.3 ± 0.6